Computed reactant, transition state and product (gas phase, electronic energies; ±0.6 kcal/mol)

CN/C(C)=C\C(C)C → C.C/C=C/C(C)=N/C (loss of methane)

Start (Å)
C -1.46 1.71 1.80
N -0.95 1.22 0.53
C 0.41 0.89 0.42
C 1.35 1.78 1.19
C 0.85 -0.09 -0.38
C -0.03 -1.00 -1.19
C 0.73 -1.54 -2.40
C -0.58 -2.15 -0.35
H -2.53 1.86 1.71
H -1.27 1.03 2.64
H -1.01 2.67 2.04
H -1.54 0.50 0.15
H 1.20 1.69 2.26
H 2.37 1.51 0.96
H 1.19 2.83 0.92
H 1.92 -0.22 -0.46
H -0.88 -0.42 -1.57
H 1.10 -0.73 -3.02
H 0.08 -2.16 -3.01
H 1.57 -2.14 -2.08
H 0.25 -2.77 0.02
H -1.13 -1.79 0.52
H -1.24 -2.79 -0.94

Saddle point (Å), 63.3 kcal/mol above the start
C -1.34 1.50 1.64
N -0.68 0.92 0.49
C 0.65 0.94 0.39
C 1.51 1.60 1.41
C 1.17 0.14 -0.63
C 0.30 -0.48 -1.50
C 0.72 -1.59 -2.41
C -1.28 -1.64 -0.12
H -2.41 1.35 1.53
H -1.03 1.06 2.58
H -1.15 2.57 1.69
H -1.04 -0.13 0.14
H 1.36 1.17 2.40
H 2.56 1.49 1.15
H 1.29 2.66 1.49
H 2.21 -0.17 -0.58
H -0.60 0.06 -1.78
H 0.88 -1.23 -3.42
H -0.06 -2.36 -2.46
H 1.64 -2.06 -2.06
H -0.48 -2.35 0.10
H -1.97 -1.61 0.73
H -1.82 -1.93 -1.02

Product (Å), 13.2 kcal/mol from the start
C -1.19 1.99 1.55
N -0.65 1.12 0.53
C 0.62 0.95 0.49
C 1.58 1.59 1.46
C 1.20 0.08 -0.55
C 0.53 -0.32 -1.64
C 1.09 -1.21 -2.69
C -1.92 -2.34 0.21
H -2.27 1.97 1.50
H -0.88 1.69 2.55
H -0.86 3.03 1.40
H -1.60 -1.30 0.19
H 1.44 1.17 2.46
H 2.61 1.42 1.17
H 1.40 2.66 1.53
H 2.23 -0.24 -0.41
H -0.49 0.03 -1.76
H 1.09 -0.71 -3.66
H 0.47 -2.11 -2.80
H 2.11 -1.52 -2.46
H -1.07 -2.99 0.36
H -2.63 -2.48 1.02
H -2.41 -2.59 -0.73

Bond lengths, start to saddle to product (Å; atoms in order): N2-H12 1.01, 1.17, 2.62; C6-C8 1.53, 2.40, 3.68; C8-H12 2.87, 1.55, 1.09